Computed reactions, easiest found (electronic energies, gas phase; relative to separate molecules; products apart, ions in contact; closed-shell steps only)

Reactant: CN[C@@]12[C@@H](O[C@@H](C)N1O)N2C
Product: C/N=C1\[C@@H](O[C@@H](C)NO)N1C
Barrier: 327 ± 3 kJ/mol
Reaction energy: 67 ± 3 kJ/mol

Reactant: CN[C@@]12[C@@H](O[C@@H](C)N1O)N2C
Product: CNC1(N(O)C(C)=O)[CH-][NH+]1C
Barrier: 334 ± 3 kJ/mol
Reaction energy: 124 ± 3 kJ/mol

Reactant: CN[C@@]12[C@@H](O[C@@H](C)N1O)N2C
Product: CCO[C@H]1N(C)[C@]1(N=O)NC
Barrier: 403 ± 3 kJ/mol
Reaction energy: 92 ± 3 kJ/mol


Reactant: CN1CCN(CO)C1C#N
Product: C=O.CN1CCNC1C#N
Barrier: 182 ± 3 kJ/mol
Reaction energy: 80 ± 3 kJ/mol

Reactant: CN1CCN(CO)C1C#N
Product: CN(C=C=N)CC/N=C/O
Barrier: 264 ± 3 kJ/mol
Reaction energy: 106 ± 3 kJ/mol

Reactant: CN1CCN(CO)C1C#N
Product: CN1CCN2COC(=N)C12
Barrier: 271 ± 3 kJ/mol
Reaction energy: -21 ± 3 kJ/mol


Reactant: C1OC12CP2.CC1BCN1
Product: C=[NH+]C(C)[BH-]1COC12CP2
Barrier: 99 ± 3 kJ/mol
Reaction energy: -110 ± 3 kJ/mol


Reactant: CC(C)C(N)/C=C/F
Product: CC(C)C([NH3+])/[C-]=C/F
Barrier: 285 ± 2 kJ/mol
Reaction energy: 269 ± 2 kJ/mol

Reactant: CC(C)C(N)/C=C/F
Product: C#CC(N)C(C)C.F
Barrier: 320 ± 2 kJ/mol
Reaction energy: 100 ± 2 kJ/mol

Reactant: CC(C)C(N)/C=C/F
Product: C=CF.CC(C)C=N
Barrier: 325 ± 9 kJ/mol
Reaction energy: 79 ± 2 kJ/mol


Reactant: C=C(OCCC)C(C)NC
Product: C=CC.CNC(C)C(C)=O
Barrier: 215 ± 3 kJ/mol
Reaction energy: 22 ± 3 kJ/mol

Reactant: C=C(OCCC)C(C)NC
Product: C.C=C(/C=N/C)OCCC
Barrier: 472 ± 3 kJ/mol
Reaction energy: 68 ± 3 kJ/mol


Reactant: CC(N)(Cl)/C=C/S
Product: CC(=[NH2+])/C=C/S.[Cl-]
Barrier: 77 ± 2 kJ/mol
Reaction energy: 9 ± 2 kJ/mol

Reactant: CC(N)(Cl)/C=C/S
Product: CC(=N)/C=C/S.Cl
Barrier: 80 ± 2 kJ/mol
Reaction energy: 54 ± 2 kJ/mol

Reactant: CC(N)(Cl)/C=C/S
Product: C/C(Cl)=C\C=S.N
Barrier: 241 ± 2 kJ/mol
Reaction energy: 64 ± 2 kJ/mol

Reactant: CC(N)(Cl)/C=C/S
Product: CC(N)(Cl)CC=S
Barrier: 244 ± 2 kJ/mol
Reaction energy: -4 ± 2 kJ/mol

Reactant: CC(N)(Cl)/C=C/S
Product: C/C(Cl)=C/C=S.N
Barrier: 249 ± 2 kJ/mol
Reaction energy: 60 ± 2 kJ/mol

Reactant: CC(N)(Cl)/C=C/S
Product: CC(N)=C=CS.Cl
Barrier: 303 ± 2 kJ/mol
Reaction energy: 135 ± 2 kJ/mol


Reactant: Fc1ncoc1Cl
Product: C#[N+]/C(F)=C(\[O-])Cl
Barrier: 197 ± 2 kJ/mol
Reaction energy: 169 ± 2 kJ/mol

Reactant: Fc1ncoc1Cl
Product: FC1(Cl)[C]OC=N1
Barrier: 270 ± 2 kJ/mol
Reaction energy: 231 ± 2 kJ/mol

Reactant: Fc1ncoc1Cl
Product: O=CN1C(F)=C1Cl
Barrier: 344 ± 2 kJ/mol
Reaction energy: 325 ± 2 kJ/mol

Reactant: Fc1ncoc1Cl
Product: O=CN=C=C(F)Cl
Barrier: 403 ± 2 kJ/mol
Reaction energy: 149 ± 2 kJ/mol


Reactant: C#C[C@@H]1N[C@H]1C=C
Product: C#C/C=[NH+]/[CH-]C=C
Barrier: 133 ± 2 kJ/mol
Reaction energy: 34 ± 2 kJ/mol